Calculated reactions, lowest barriers found (gas phase, electronic energies; products apart)

Reactant: COC#CC#CC1=COC1
Product: C=C(C#CC#COC)C=O
Reaction energy: -24.1 ± 0.4 kcal/mol
Barrier: 28.0 ± 0.4 kcal/mol


Reactant: ClCNCC1CC1
Product: C=NCC1CC1.Cl
Reaction energy: 18.1 ± 0.5 kcal/mol
Barrier: 26.4 ± 0.5 kcal/mol

Reactant: ClCNCC1CC1
Product: C=CCCNCCl
Reaction energy: -5.5 ± 0.5 kcal/mol
Barrier: 80.1 ± 2.1 kcal/mol

Reactant: ClCNCC1CC1
Product: C=N.ClCC1CC1
Reaction energy: 20.2 ± 0.5 kcal/mol
Barrier: 80.7 ± 0.5 kcal/mol


Reactant: CCO/C(OC)=C(\N)Br
Product: CCC(N)(Br)C(=O)OC
Reaction energy: -44.0 ± 0.6 kcal/mol
Barrier: 40.8 ± 2.1 kcal/mol


Reactant: CC(=N)/C(=N/O)OC(N)F
Product: CC(=N)/C(=N/O)OC=N.F
Reaction energy: 15.2 ± 0.7 kcal/mol
Barrier: 40.8 ± 0.7 kcal/mol